Easiest reactions found, calculated (gas phase, electronic energies; products apart; closed-shell steps only; from a machine-learned potential)

Reactant: CC[C@@](O)(CCCl)[C@@H](N)OC
Product: CCC(O)(C=N)CCCl.CO
Barrier: 252 ± 3 kJ/mol
Reaction energy: 68 ± 3 kJ/mol

* * *

Reactant: C=C(F)/N=C1/CC1C
Product: C=C1N=C(F)CC1C
Barrier: 148 ± 9 kJ/mol
Reaction energy: -179 ± 2 kJ/mol

Reactant: C=C(F)/N=C1/CC1C
Product: CC1=C(/N=C(/C)F)C1
Barrier: 290 ± 2 kJ/mol
Reaction energy: 17 ± 2 kJ/mol

* * *

Reactant: N#C/C(Cl)=C\O
Product: N=C=C(Cl)C=O
Barrier: 184 ± 2 kJ/mol
Reaction energy: 73 ± 2 kJ/mol

Reactant: N#C/C(Cl)=C\O
Product: [C-]#[N+]/C(Cl)=C\O
Barrier: 240 ± 2 kJ/mol
Reaction energy: 98 ± 2 kJ/mol

Reactant: N#C/C(Cl)=C\O
Product: N#CC(Cl)C=O
Barrier: 269 ± 2 kJ/mol
Reaction energy: 1 ± 2 kJ/mol

* * *

Reactant: C=C(C#CSC1CS1)NC
Product: C=CSC(=C=S)C(=C)NC
Barrier: 160 ± 3 kJ/mol
Reaction energy: -53 ± 3 kJ/mol

Reactant: C=C(C#CSC1CS1)NC
Product: C=C(NC)C(=C=S)CC=S
Barrier: 188 ± 3 kJ/mol
Reaction energy: -60 ± 3 kJ/mol

Reactant: C=C(C#CSC1CS1)NC
Product: C=C(C#CSC(=C)S)NC
Barrier: 251 ± 9 kJ/mol
Reaction energy: 2 ± 3 kJ/mol

Reactant: C=C(C#CSC1CS1)NC
Product: C/N=C(/C)C#CSC1CS1
Barrier: 256 ± 3 kJ/mol
Reaction energy: -21 ± 3 kJ/mol